Isomers by computed energy, kcal/mol (gas phase, electronic energies; best shapes found; from a machine-learned potential, ±0.4 kcal/mol)

CCC(=O)C(=O)C1CO1  0.0
C=C[C@H](O)C(=O)[C@H]1CO1  10.9
C[C@@H]1O[C@@H]1C(=O)[C@H]1CO1  23.4